Loss of methanethiol, calculated (gas phase, electronic energies; products apart; closed-shell steps only; machine-learned potential, ±0.6 kcal/mol)

(reaction energy; kcal/mol)
CS/C(=N\O)C(C)[SiH3] | CC([SiH3])C#[N+][O-].CS | +31.4
CSC1(F)C=CNC1=O | CS.O=C1N=CC=C1F | +36.0
CSC(=O)C(C)B(C)N | CB(N)C(C)=C=O.CS | +25.5
C#CC(C)(C)C(C)SC | C#CC(C)(C)C=C.CS | +23.4
CC(C)SC(O)CS | CC(C)SC=O.CS | +6.8